Calculated relative energies of isomers, kcal/mol (gas phase, electronic energies; best shapes found; ±0.5 kcal/mol)

isomer,energy
CN(C)CC(=O)OC(=O)CS(C)(=O)=O,0.0
CN(C)CC(=O)OC(=O)C=S(C)(=O)O,30.5
C=S(=O)(O)CC(=O)OC(=O)CN(C)C,48.6
C=S(C)(=O)OC1(CN(C)C)OC(=O)O1,54.2

isomer,energy
COC(=O)CC(=O)Oc1ccco1,0.0
C#CCC(=O)OC(=O)CC(=O)OC,20.1
C#C/C=C(/O)OC(=O)CC(=O)OC,30.8
C#CCC(=O)O/C(O)=C\C(=O)OC,31.4
COC(=O)CC(=O)OC1C=C=CO1,70.6
C=C=CO[C]OC(=O)CC(=O)OC,81.8